Ring opening: 9 computed examples (electronic energies, gas phase; closed-shell steps only; from a machine-learned potential)

(reaction energy; kJ/mol)
- C=C(N=O)C1C=C(C)N1 → C=C(/C=C/C(C)=N)N=O: -76 ± 3
- C=C1SN(N)CC/C1=C/C → C=C([S-])/C(=C\C)CCN=[NH2+]: 143 ± 3
- FC(F)(F)O[C@H]1O[C@@H]1c1cccs1 → [O-]C(/C=C1/C=CC=[S+]1)OC(F)(F)F: 130 ± 4
- Fc1ccc([C@H]2O[C@@H]2CCl)cc1 → Fc1ccc([CH-]/[O+]=C\CCl)cc1: 152 ± 4
- CCCC1=C(C)CO1 → C=C(C)C(=O)CCC: -115 ± 1
- CCC#CN1SC1(C)C → CCC#CN=S=C(C)C: 35 ± 3
- CCC1(CC)N=C(S)C1O → CCC(CC)=N/C(S)=C\O: -22 ± 3
- CC1(C#N)CC=C1P → C=C/C(P)=C(\C)C#N: -31 ± 2
- CC1CC(CN)=N1 → C=C(CN)/N=C/C: -19 ± 2